Calculated relative energies of isomers, eV (electronic energies, gas phase; best shapes found; machine-learned potential, ±0.03 eV)

CC1=CN[C@@H](C)[C@H](O)[C@H]1N < C/C(=C/NC(C)C=O)CN < CC1=C[NH2+][C@@H](C)[C-](O)[C@H]1N
0.00, 0.81, 3.23

C/C(=C\C(N)=O)B(O)O < C/C(=C\C(=N)O)B(O)O < CC(N)(C=C=O)B(O)O < CC1(CC(N)=O)OB1O < CC(=C=C(N)O)B(O)O
0.00, 0.43, 0.94, 1.14, 1.49

C=CC(C)(O)Br < C/C(Br)=C/CO < C[C@@H](Br)[C@@H]1CO1
0.00, 0.22, 0.63

COC(=O)/C=C\C=C\C(=O)O < COC1=CC=CC(C(=O)O)O1 < COC(/C=C\C=C=O)C(=O)O
0.00, 0.80, 1.30